Calculated relative energies of isomers, kcal/mol (gas phase, electronic energies; best shapes found; ±0.5 kcal/mol)

isomer,energy
C[C@@H]1[C@H](CP)CC[C@H]1S,0.0
C=C(C)[C@@H](C)[C@@H](C)SP,4.1
C[C@H]1S[C@](C)(CP)[C@H]1C,7.5
C=C(CP)[C@@H](C)[C@@H](C)S,13.8
C=C(CP)C(S)C(C)C,14.7

---

isomer,energy
COC(=O)OCC(=O)O,0.0
COC(=O)OC(=O)CO,12.9
COC1(O)OCC(=O)O1,13.4
COC(=O)OC=C(O)O,26.5
COC1(O)OC=C(O)O1,42.0